Computed reactions, easiest found (electronic energies, gas phase; reactants and products apart; closed-shell steps only)

{
  "reactant": "CN1C(=S)OCC1(C)O",
  "reactions_kcal_mol": [
    {
      "product": "C/N=C(\\S)OCC(C)=O",
      "barrier": 54.4,
      "reaction_energy": 19.5,
      "error": 0.7
    },
    {
      "product": "CC(=O)CO.CN=C=S",
      "barrier": 60.6,
      "reaction_energy": 22.1,
      "error": 0.7
    },
    {
      "product": "C=C1COC(=S)N1C.O",
      "barrier": 62.3,
      "reaction_energy": 15.6,
      "error": 0.6,
      "type": "loss of water"
    },
    {
      "product": "CSC1=NC(C)(O)CO1",
      "barrier": 75.0,
      "reaction_energy": 5.9,
      "error": 0.6,
      "type": "[1,3] shift of a group"
    }
  ]
}
{
  "reactant": "C=C(F)/C(=C\\NO)CC",
  "reactions_kcal_mol": [
    {
      "product": "CCC(/C=N/O)=C(/C)F",
      "barrier": 21.7,
      "reaction_energy": -14.4,
      "error": 0.6,
      "type": "[1,5] hydrogen shift"
    },
    {
      "product": "CC/C(C=N)=C(\\F)CO",
      "barrier": 44.2,
      "reaction_energy": -33.9,
      "error": 2.1,
      "type": "[1,5] shift of a group"
    },
    {
      "product": "C=C(F)C(=C=N)CC.O",
      "barrier": 70.3,
      "reaction_energy": -18.0,
      "error": 0.7,
      "type": "loss of water"
    }
  ]
}
{
  "reactant": "C=C/C(=N\\C[SiH3])OC(N)=O",
  "reactions_kcal_mol": [
    {
      "product": "C=CC(=O)NC[SiH3].N=C=O",
      "barrier": 15.8,
      "reaction_energy": 1.1,
      "error": 0.7,
      "type": "loss of isocyanic acid"
    },
    {
      "product": "C=N/C(=C\\C[SiH3])OC(N)=O",
      "barrier": 35.2,
      "reaction_energy": 0.6,
      "error": 0.7,
      "type": "[1,5] shift of a group"
    },
    {
      "product": "C/C=C(\\N=C/[SiH3])OC(N)=O",
      "barrier": 39.1,
      "reaction_energy": 7.6,
      "error": 0.7,
      "type": "[1,5] hydrogen shift"
    },
    {
      "product": "C/C=C(\\N=C\\[SiH3])OC(N)=O",
      "barrier": 39.8,
      "reaction_energy": 1.9,
      "error": 0.7,
      "type": "[1,5] hydrogen shift"
    },
    {
      "product": "NC(=O)OCC=C=NC[SiH3]",
      "barrier": 44.7,
      "reaction_energy": 10.8,
      "error": 0.7,
      "type": "[3,3] sigmatropic shift"
    },
    {
      "product": "C=C/C(=N\\C[SiH3])OC(=N)O",
      "barrier": 53.1,
      "reaction_energy": 16.4,
      "error": 0.7,
      "type": "[1,3] hydrogen shift"
    },
    {
      "product": "CC1OC(=N)O/C1=N/C[SiH3]",
      "barrier": 70.2,
      "reaction_energy": 6.4,
      "error": 0.7
    },
    {
      "product": "CC1NC(=O)O/C1=N/C[SiH3]",
      "barrier": 75.0,
      "reaction_energy": -14.1,
      "error": 0.7
    }
  ]
}
{
  "reactant": "CO.O=C=O",
  "reactions_kcal_mol": [
    {
      "product": "COC(=O)O",
      "barrier": 43.2,
      "reaction_energy": -1.1,
      "error": 0.2,
      "type": "addition"
    },
    {
      "product": "O=C(O)CO",
      "barrier": 81.8,
      "reaction_energy": 2.5,
      "error": 0.2,
      "type": "addition"
    },
    {
      "product": "O=COCO",
      "barrier": 88.8,
      "reaction_energy": 10.6,
      "error": 0.2,
      "type": "addition"
    }
  ]
}
{
  "reactant": "C=C1CN2CC=C12",
  "reactions_kcal_mol": [
    {
      "product": "C=CC1=NCC1=C",
      "barrier": 14.5,
      "reaction_energy": -42.4,
      "error": 0.5,
      "type": "ring opening"
    },
    {
      "product": "C#CC(=C)CN=C",
      "barrier": 37.7,
      "reaction_energy": -28.0,
      "error": 2.1
    },
    {
      "product": "CC1=C2C=CN2C1",
      "barrier": 60.1,
      "reaction_energy": 4.6,
      "error": 0.5,
      "type": "[1,5] hydrogen shift"
    }
  ]
}
{
  "reactant": "C=COCCNO",
  "reactions_kcal_mol": [
    {
      "product": "C=CNO.CC=O",
      "barrier": 51.2,
      "reaction_energy": 3.9,
      "error": 0.5,
      "type": "loss of acetaldehyde"
    },
    {
      "product": "C=COCC[NH2+][O-]",
      "barrier": 53.9,
      "reaction_energy": 17.3,
      "error": 0.5,
      "type": "[1,2] hydrogen shift"
    },
    {
      "product": "C=COCC=N.O",
      "barrier": 62.1,
      "reaction_energy": -24.6,
      "error": 0.5,
      "type": "loss of water"
    },
    {
      "product": "C=COCNCO",
      "barrier": 89.5,
      "reaction_energy": -34.6,
      "error": 0.6
    },
    {
      "product": "C=COC.C=NO",
      "barrier": 103.2,
      "reaction_energy": 12.6,
      "error": 0.5
    }
  ]
}
{
  "reactant": "CC(=O)/N=C(\\F)NS",
  "reactions_kcal_mol": [
    {
      "product": "CC(=O)N/C(F)=N/S",
      "barrier": 44.0,
      "reaction_energy": -3.9,
      "error": 0.6,
      "type": "[1,3] hydrogen shift"
    },
    {
      "product": "CC(=O)N=C=NS.F",
      "barrier": 50.9,
      "reaction_energy": 17.2,
      "error": 0.6,
      "type": "loss of hydrogen fluoride"
    }
  ]
}
{
  "reactant": "O=C=O.P",
  "reactions_kcal_mol": [
    {
      "product": "O=C(O)P",
      "barrier": 61.2,
      "reaction_energy": 8.2,
      "error": 0.3,
      "type": "addition"
    },
    {
      "product": "O=COP",
      "barrier": 70.0,
      "reaction_energy": 8.0,
      "error": 0.3,
      "type": "addition"
    }
  ]
}